Calculated relative energies of isomers, kcal/mol (electronic energies, gas phase; best shapes found; machine-learned potential)

| isomer | energy |
|---|---|
| C=NS | 0.0 |
| C=[NH+][S-] | 5.4 ± 2.0 |
| CN=S | 14.1 ± 2.0 |

| isomer | energy |
|---|---|
| C[C@@H](N)[C@@](N)(O)C=O | 0.0 |
| N[C@@H]1C[C@@H](O)[C@]1(N)O | 8.7 ± 0.6 |
| NC(CC=O)[C-]([NH3+])O | 56.4 ± 0.6 |

| isomer | energy |
|---|---|
| O=C=NCc1ccncc1 | 0.0 |
| O=C=N/C=C1/C=CN=CC1 | 23.7 ± 0.7 |
| O=C1N=C[C@@H]2C=CN=C[C@@H]12 | 36.8 ± 0.7 |
| O=C=NCc1c[c-][nH+]cc1 | 42.9 ± 0.7 |
| O[C]/N=C\c1ccncc1 | 47.7 ± 0.7 |

| isomer | energy |
|---|---|
| C=C=C(F)CCO | 0.0 |
| F[C@@H]1C[C@]12CCO2 | 7.1 ± 0.5 |
| OCCC1=C(F)C1 | 22.1 ± 0.5 |

| isomer | energy |
|---|---|
| C[C@@H]1CP(Br)[C@H]1C(=O)F | 0.0 |
| CC1CP(Br)/C1=C(\O)F | 22.3 ± 0.6 |
| C=CCP(Br)/C=C(/O)F | 26.1 ± 0.6 |

| isomer | energy |
|---|---|
| CC/C=C/N=[N+]=[N-] | 0.0 |
| C/C=C\C=N/N=N | 11.7 ± 0.5 |
| CCC=C=NN=N | 24.4 ± 0.5 |